Isomers by computed energy, kJ/mol (gas phase, electronic energies; best shapes found; ±2 kJ/mol)

C=CC(SS)=C(N)N  0
C=C(S)C(=S)C(N)N  67
C=C=C(SS)C(N)N  114
CC1=C(C(N)N)S1=S  157

N=C(F)C=C=CCF  0
N=C(F)C#CCCF  12
NC(F)C#C/C=C\F  41
NC(F)=C=C=CCF  79